Easiest reactions found, calculated (gas phase, no zero-point energy; products apart; from a machine-learned potential, ±0.7 kcal/mol)

From CCC1=C(S)CNCC1C
- CC[C@H]1C(=S)CNC[C@@H]1C: ΔE 0 kcal/mol, activation energy 47 kcal/mol
- CC[C@H]1C(=S)CNC[C@H]1C: ΔE 0 kcal/mol, activation energy 51 kcal/mol
- C.C=C1C(=S)CNCC1C: ΔE +19 kcal/mol, activation energy 67 kcal/mol
- C=NCC(S)=C(CC)CC: ΔE +19 kcal/mol, activation energy 109 kcal/mol